Lowest calculated barriers found (gas phase, electronic energies; reactants and products apart; from a machine-learned potential)

reaction, barrier, reaction energy (kcal/mol)
N/C(O)=C(\O)NO>>N=C(O)C(N)=O.O  7.7 ± 0.5  -62.1 ± 0.5
N/C(O)=C(\O)NO>>N=C([O-])C(=[NH2+])O.O  21.7 ± 2.1  -26.3 ± 0.5
N/C(O)=C(\O)NO>>[NH3+]/C(O)=C(\[O-])NO  25.5 ± 0.5  21.6 ± 0.5
N/C(O)=C(\O)NO>>[NH3+]/C([O-])=C(\O)NO  40.7 ± 0.5  21.5 ± 0.5
CC1OC=C1PN>>C/C=C(/C=O)PN  24.3 ± 0.5  -25.0 ± 0.5
CC1OC=C1PN>>C/C=C(\C=O)PN  29.7 ± 0.5  -21.8 ± 0.5
CC1OC=C1PN>>CC1OC/C1=P/N  59.2 ± 0.5  -1.8 ± 0.5
CC1OC=C1PN>>CC1=[O+][CH-]C1PN  65.2 ± 0.5  44.4 ± 0.5
CC/C(C)=C(\S)CC>>CCC(=S)C(C)CC  49.4 ± 0.6  -2.5 ± 0.6
CC/C(C)=C(\S)CC>>C.C=C(C)C(=S)CC  65.4 ± 0.6  14.8 ± 0.6
CC/C(C)=C(\S)CC>>C.C=C(S)C(=C)CC  81.6 ± 2.1  20.6 ± 0.6
C#COC(C)(O)OC>>C=C=O.COC(C)=O  10.1 ± 0.3  -34.9 ± 0.4
C#COC(C)(O)OC>>C#CO.COC(C)=O  23.9 ± 0.3  -1.2 ± 0.4
C#COC(C)(O)OC>>C=C(O)OC.C=C=O  27.7 ± 0.3  -8.8 ± 0.3
C#COC(C)(O)OC>>C#COC(C)=O.CO  44.4 ± 0.3  7.0 ± 0.3
C#COC(C)(O)OC>>CC(=O)O.CC=C=O  60.4 ± 0.5  -43.9 ± 0.3
CSC(N)/C(N)=C/F>>C=S.N/C=C(\N)CF  39.6 ± 0.6  23.4 ± 0.6
CSC(N)/C(N)=C/F>>CS.N=C/C(N)=C/F  50.3 ± 0.6  14.0 ± 0.6
CSC(N)/C(N)=C/F>>CSC(N)(C=N)CF  62.4 ± 0.6  -1.7 ± 0.6
CSC(N)/C(N)=C/F>>N[C@H]1SC[C@@H](F)[C-]1[NH3+]  68.0 ± 0.6  29.8 ± 0.6
C1O[C@H]2CN[C@@H]12.CN[Si]1(C)CC1>>CN[Si@]1(C)CC[C@H]2CO[C@H]2CN1  37.9 ± 1.0  -89.6 ± 0.9